Computed activation energies (gas phase, electronic energies; relative to separate molecules; closed-shell steps only)

{
 "reactant": "N=C/C(Cl)=C\\N.O=C(S)C1CN1",
 "reactions_kj_mol": [
  {
   "product": "N=CC(Cl)C=[NH2+].O=C([S-])C1CN1",
   "barrier": 113,
   "error": 4,
   "type": "hydrogen transfer between molecules"
  },
  {
   "product": "N=CC(Cl)(C=N)[C@@](O)(S)[C@@H]1CN1",
   "barrier": 176,
   "error": 4,
   "type": "addition"
  },
  {
   "product": "N=C[C@@](Cl)(CN)OC(=S)[C@H]1CN1",
   "barrier": 205,
   "error": 4,
   "type": "addition"
  },
  {
   "product": "N/C=C(/Cl)[C@@H](N)[C@@]1(C(=O)S)CN1",
   "barrier": 286,
   "error": 4,
   "type": "addition"
  },
  {
   "product": "O=C(S)C1C=[NH+]1.[NH-]/C=C(/Cl)CN",
   "barrier": 287,
   "error": 9,
   "type": "hydrogen transfer between molecules"
  }
 ]
}

{
 "reactant": "C#Cn1c#[n+]cc1[O-]",
 "reactions_kj_mol": [
  {
   "product": "C#CN=C=NC=C=O",
   "barrier": 64,
   "error": 3,
   "type": "ring opening"
  },
  {
   "product": "C#N.[C-]#[N+]C#C.[C-]#[O+]",
   "barrier": 162,
   "error": 2
  },
  {
   "product": "C#CN1[C]N[C]C1=O",
   "barrier": 324,
   "error": 2,
   "type": "[1,2] hydrogen shift"
  }
 ]
}

{
 "reactant": "BN1[C-]=[NH+]C=C1.SC1=CON1Cl",
 "reactions_kj_mol": [
  {
   "product": "S=C1C([BH2-]n2cc[nH+]c2)ON1Cl",
   "barrier": -21,
   "error": 4,
   "type": "addition"
  }
 ]
}

{
 "reactant": "C/C(CO)=C1/CS1",
 "reactions_kj_mol": [
  {
   "product": "C/C(=C/C=S)CO",
   "barrier": 267,
   "error": 2
  }
 ]
}

{
 "reactant": "C1CCC2=C(CC2)NC1",
 "reactions_kj_mol": [
  {
   "product": "C=C1CCCCNC1=C",
   "barrier": 153,
   "error": 3,
   "type": "ring opening"
  },
  {
   "product": "C=CCCC1CCC1=N",
   "barrier": 273,
   "error": 3
  },
  {
   "product": "C=CCCC1=C(N)CC1",
   "barrier": 329,
   "error": 3
  },
  {
   "product": "C=NC1=C(CCC)CC1",
   "barrier": 426,
   "error": 3
  }
 ]
}

{
 "reactant": "C1CC2=C(O1)S2.ClC#CC1NS1",
 "reactions_kj_mol": [
  {
   "product": "ClC1=C=CNS[C@@]23CCO[C@@]12S3",
   "barrier": 11,
   "error": 4
  }
 ]
}

{
 "reactant": "Nc1ccc(CC(=[NH2+])O[N+](=O)[O-])cc1",
 "reactions_kj_mol": [
  {
   "product": "N=C(O)Cc1ccc(N)cc1.O=[N+]=O",
   "barrier": 243,
   "error": 4
  }
 ]
}

{
 "reactant": "C/N=C(/COC)SN",
 "reactions_kj_mol": [
  {
   "product": "C/N=C(/COC)[NH2+][S-]",
   "barrier": 202,
   "error": 3,
   "type": "[1,2] shift of a group"
  },
  {
   "product": "C=NC(=S)COC.N",
   "barrier": 220,
   "error": 2,
   "type": "loss of ammonia"
  },
  {
   "product": "C=C(NC)SN.C=O",
   "barrier": 234,
   "error": 2,
   "type": "loss of formaldehyde"
  },
  {
   "product": "CN/C(=C/OC)SN",
   "barrier": 266,
   "error": 2,
   "type": "[1,3] hydrogen shift"
  },
  {
   "product": "CN=C=COC.NS",
   "barrier": 291,
   "error": 2
  },
  {
   "product": "C/N=C(/CO)SNC",
   "barrier": 367,
   "error": 2
  }
 ]
}

{
 "reactant": "O=CC1=CC=CCO1",
 "reactions_kj_mol": [
  {
   "product": "C=C/C=C\\C(=O)C=O",
   "barrier": 118,
   "error": 2,
   "type": "ring opening"
  },
  {
   "product": "O=CC1C=CC=CO1",
   "barrier": 209,
   "error": 1,
   "type": "[1,5] hydrogen shift"
  }
 ]
}

{
 "reactant": "O=CC1ON=C1Cl",
 "reactions_kj_mol": [
  {
   "product": "O=C/C=C(/Cl)N=O",
   "barrier": 144,
   "error": 2,
   "type": "ring opening"
  },
  {
   "product": "N#CCl.O=CC=O",
   "barrier": 151,
   "error": 9,
   "type": "retro-[2+2] cycloaddition"
  },
  {
   "product": "O=C/C=C(\\Cl)N=O",
   "barrier": 155,
   "error": 2,
   "type": "ring opening"
  },
  {
   "product": "O/C=C1/ON=C1Cl",
   "barrier": 274,
   "error": 2,
   "type": "[1,3] hydrogen shift"
  }
 ]
}

{
 "reactant": "CC1=C=C[C@@H]([C@H](C)O)CC1",
 "reactions_kj_mol": [
  {
   "product": "CC1=C[C@H]2O[C@@H](C)[C@H]2CC1",
   "barrier": 201,
   "error": 2
  },
  {
   "product": "CC1=C=CCCC1.CC=O",
   "barrier": 377,
   "error": 2,
   "type": "loss of acetaldehyde"
  }
 ]
}

{
 "reactant": "C=C(C)C(N)(O)C(C)(C)N",
 "reactions_kj_mol": [
  {
   "product": "C=C(C)C(=O)C(C)(C)N.N",
   "barrier": 163,
   "error": 3,
   "type": "loss of ammonia"
  },
  {
   "product": "C=C(C)C(=N)C(C)(C)N.O",
   "barrier": 211,
   "error": 3,
   "type": "loss of water"
  },
  {
   "product": "C=CC.CC(C)(N)C(N)=O",
   "barrier": 317,
   "error": 3,
   "type": "loss of propene"
  },
  {
   "product": "C=C(C)C(N)=O.CC(C)N",
   "barrier": 324,
   "error": 3
  },
  {
   "product": "C=C(C)C(=N)O.CC(C)N",
   "barrier": 410,
   "error": 3
  }
 ]
}